Isomers, calculated energies in kcal/mol (gas phase, no zero-point energy; best shapes found; machine-learned potential, ±0.5 kcal/mol)

CC[C@@H]1CC[C@@H](C)C(=O)C1  0.0
C=C(O)C(C)C/C=C/CC  31.5
C=CC(CC)C/C(O)=C/C  33.7

CN/C=C1/CC1=S  0.0
CSC1=C(C=N)C1  2.6
CSC1=C=CNC1  10.3
CSC1=CC/1=C\N  15.1

CNC(CCl)COC=O  0.0
CNC1(CCl)COCO1  11.9
C=NC(CCl)COCO  17.9
CN1OCOCC1CCl  43.5
C=C(CCl)N(C)OCO  52.7
[CH]OCC(CCl)N(C)O  117.9

C=C1COPN1  0.0
C=C(C=O)NP  12.5
C/C(=C/[O-])[NH+]=P  19.3
C/C(C=O)=N/P  20.2
C/C(=C\[O-])[NH+]=P  21.9
C=C1NPC1O  26.3
PNC1=COC1  50.4
OC1C/C1=N\P  52.0

CC1=CC(O)NC=N1  0.0
CC1=NCNCC1=O  8.2
CC1=NCN=CC1O  15.3
CC1=COCNC=N1  20.0
CC1=NCN[C@@H]2O[C@H]12  29.3
C=N[C@@]1(C)O[C@H]1C=N  41.8

C#C[C@@]1(O)OCC[C@@H]1C  0.0
C=C1O[C@@]12OCC[C@@H]2C  2.1
C=C=C(O)C(C)CC=O  3.4
C#CC(=O)C(C)CCO  4.4
C#C/C(O)=C(\C)CCO  10.5